Loss of acetylene, calculated (gas phase, electronic energies; products apart; closed-shell steps only; ±0.6 kcal/mol)

barrier, reaction energy in kcal/mol
C=CC(O)(CC)N=C>>C#C.CC/C(O)=N/C  66.1  +28.2
C=CC(Br)(N=C)C(C)=O>>C#C.C/N=C(\Br)C(C)=O  72.0  +33.9
C=CC(C#CC)CS>>C#C.CC=C=CCS  72.4  +39.6
C=CCC(=O)CCCO>>C#C.C=C(O)CCCO  74.4  +48.4
C=CN(C(N)=S)C1=C(N)C1>>C#C.NC(=S)/N=C1\CC1N  78.2  +31.7
C#CCCC(=O)CC(C)(C)C>>C#C.C=CC(=O)CC(C)(C)C  108.1  +28.0